Calculated relative energies of isomers, kJ/mol (gas phase, no zero-point energy; best shapes found; from a machine-learned potential, ±2 kJ/mol)

| isomer | energy |
|---|---|
| NC1=NC[C@H]2C[C@H]2O1 | 0 |
| N=C1NC[C@H]2C[C@H]2O1 | 12 |
| NC(=O)NCC1C=C1 | 74 |
| N=C=NC[C@H]1C[C@H]1O | 78 |
| N/C(O)=N/CC1C=C1 | 152 |
| C=NC(N)OC1C=C1 | 244 |

---

| isomer | energy |
|---|---|
| NNC(Cl)C(=O)O | 0 |
| OC1(O)NNC1Cl | 102 |
| NNC(Cl)=C(O)O | 108 |